Computed barriers and reaction energies (gas phase, no zero-point energy; reactants and products apart; closed-shell steps only)

reactant: CNC(=S)[CH:3]=[O:4].CO/C(=[CH:1]\C)[NH2:2]
product: CNC(=S)[C@H:3]([C@@H:1](C)C(OC)=[NH:2])[OH:4]
bonds: broken N2–H5; formed C1–C3, H5–O4
barrier: 2.7 ± 0.8 kcal/mol
reaction energy: -29.1 ± 0.8 kcal/mol

reactant: CP1C[CH:2]([OH:3])[CH2:1]1
product: CP1C[CH:2]=[CH:1]1.[OH2:3]
bonds: broken C1–H4, C2–O3; formed O3–H4
barrier: 69.8 ± 0.4 kcal/mol
reaction energy: +14.9 ± 0.4 kcal/mol

reactant: C[P:1]1C[CH:3]([OH:4])[CH2:2]1
product: C[P:1](C[CH:3]=[CH2:2])[OH:4]
bonds: broken P1–C2, C3–O4; formed P1–O4
barrier: 74.4 ± 0.5 kcal/mol
reaction energy: -16.2 ± 0.4 kcal/mol

reactant: CP1C[CH:1]([OH:2])[CH2:3]1
product: CP(C[CH:1]=[O:2])[CH3:3]
bonds: broken C1–C3, O2–H4; formed C3–H4
barrier: 76.4 ± 0.4 kcal/mol
reaction energy: -9.7 ± 0.4 kcal/mol

reactant: C[P:1]1C[CH:2]([OH:3])[CH2:4]1
product: C[P:1]1C[CH:2]1[CH2:4][OH:3]
bonds: broken P1–C4, C2–O3; formed P1–C2, O3–C4
barrier: 77.8 ± 0.5 kcal/mol
reaction energy: +4.3 ± 0.4 kcal/mol

reactant: CP1C[CH:1]([OH:2])C1
product: CP1C[C:1](=[O:2])C1.[H:3][H:4]
bonds: broken C1–H3, O2–H4; formed H3–H4
barrier: 88.8 ± 0.4 kcal/mol
reaction energy: +17.2 ± 0.4 kcal/mol

reactant: C=C(C)C1=C[C:1](C)(C)[CH2:2]1
product: C=C(C)C(C=[C:1](C)C)=[CH2:2]
bonds: broken C1–C2
barrier: 39.4 ± 0.4 kcal/mol
reaction energy: -5.4 ± 0.4 kcal/mol

reactant: CC(C1=[CH:2]C(C)(C)C1)=[CH2:1]
product: CC1=C2CC(C)(C)[CH:2]2[CH2:1]1
bonds: formed C1–C2
barrier: 57.6 ± 0.4 kcal/mol
reaction energy: +30.9 ± 0.4 kcal/mol

reactant: C=C(C)[C:1]1=[CH:2][C:3](C)(C)[CH2:4]1
product: C=C(C)[C:1]#[CH:2].C[C:3](C)=[CH2:4]
bonds: broken C1–C4, C2–C3
barrier: 76.6 ± 2.0 kcal/mol
reaction energy: +33.6 ± 0.4 kcal/mol

reactant: CC(C1=[CH:2]C(C)([CH3:3])C1)=[CH2:1]
product: CC(=C1C[C@@]2(C)[C@@H:2]1[CH2:3]2)[CH3:1]
bonds: broken C3–H4; formed C1–H4, C2–C3
barrier: 89.3 ± 0.4 kcal/mol
reaction energy: +8.7 ± 0.4 kcal/mol

reactant: C=C(C)C1=C[C:1](C)([CH3:2])[CH2:3]1
product: C=C(C)C1=[CH:3][C:1](C)=C1.[CH4:2]
bonds: broken C1–C2, C3–H4; formed C2–H4
barrier: 90.7 ± 2.1 kcal/mol
reaction energy: +51.9 ± 0.4 kcal/mol